Calculated relative energies of isomers, kcal/mol (gas phase, no zero-point energy; best shapes found; machine-learned potential)

CCC1OC(C)=CS1  0
C/C=C/O/C(C)=C\S  20 ± 1
CC[C@H]1O[C@@]1(C)C=S  22 ± 1

---

O=C1CCC([SiH2]S)O1  0
O=C1CCC(O)[SiH2]S1  10 ± 1
O=C[C@H]1C[C@H](O)[Si@@H]1S  23 ± 1
OC1=CCC([SiH2]S)O1  25 ± 1
O=C=CCC(O)[SiH2]S  33 ± 1

---

CO/N=C(\C)PF  0
CON/C(C)=P/F  6 ± 1
C[C]N(OC)PF  38 ± 1

---

SC#CC1=NC=NCO1  0
C=N/C=N\C(=O)C#CS  9 ± 1
SC#C[C@]12N[C@H]1N=CO2  17 ± 1

---

NCC/C(F)=N/CBr  0
NC/C=C(\F)NCBr  6 ± 1
[NH3+]C/[C-]=C(\F)NCBr  66 ± 1

---

C=C[C@]12CCC[C@@]1(C)S2  0
C=C=C1CCCC1(C)S  20 ± 1
C=C1S[C@]2(C)CCC[C@@H]12  25 ± 1
C=C=C(CCC)C(C)=S  28 ± 1
CC#CCCCC(C)=S  30 ± 1
C=C=CCCCC(C)=S  34 ± 1
C=C(S)CCCC#CC  36 ± 1

---

CS[C@]1(C)CC=C(S)[C@@H](N)O1  0
CS[C@]1(C)CCC(=S)[C@@H](N)O1  0
CSC(C)(O)CCC(=S)C=N  12 ± 1
C=C(CCC(=S)C(N)O)SC  14 ± 1
CC[C@](C)(O[C@@H]1NC1=S)SC  41 ± 1

---

C=C(C)C1(C)C=NOCN1  0
C=NC(C)(/C=N/O)C(=C)C  12 ± 1
C=C1CCNC1(C)CN=O  12 ± 1
C=NOC/N=C(/C)C(=C)C  15 ± 1
C=NOC/C(C)=C(/C)N=C  19 ± 1
C=NC(C)(CN=O)C(=C)C  28 ± 1

---

C=NC(=O)/C=C(\C)F  0
C/N=C1/C=C(F)CO1  2 ± 1
C=NC1=CC(F)CO1  8 ± 1
F[C@H]1COC2=NC[C@H]21  28 ± 1
C=N[C-]1CC(F)C=[O+]1  50 ± 2

---

CCC[Se](C)=O  0
[CH2-][Se+](O)CCC  19 ± 1
[CH2-][Se+](C)OCC  28 ± 1